Calculated reaction path (gas phase, no zero-point energy; machine-learned potential, ±0.6 kcal/mol)

CCN(CC)C(C)(O)Br → CC(=O)Br.CCNCC

23
reactant, positions in Å
C -2.3 -1.2 -0.1
C -1.2 -0.7 0.7
N -0.0 -0.4 -0.1
C -0.2 0.8 -0.9
C -0.3 2.2 -0.1
C 1.2 -0.6 0.5
C 2.4 -0.1 -0.4
O 1.4 -2.0 0.8
Br 1.5 0.3 2.3
H -2.8 -0.5 -0.7
H -3.1 -1.6 0.6
H -2.1 -2.1 -0.7
H -1.5 0.1 1.4
H -0.8 -1.5 1.4
H 0.6 0.9 -1.7
H -1.2 0.7 -1.4
H 0.7 2.4 0.4
H -0.5 3.0 -0.8
H -1.0 2.2 0.6
H 3.3 -0.5 0.1
H 2.4 1.0 -0.4
H 2.3 -0.6 -1.4
H 1.0 -2.4 0.1

23
transition state, 34.1 kcal/mol above the reactant
C -2.4 -1.1 0.3
C -1.1 -0.7 0.9
N 0.0 -0.5 -0.1
C -0.2 0.5 -1.1
C -0.5 1.9 -0.6
C 1.5 -0.7 0.5
C 2.5 0.1 -0.2
O 1.6 -2.0 0.4
Br 1.5 0.0 2.4
H -2.8 -0.3 -0.3
H -3.1 -1.3 1.1
H -2.2 -2.0 -0.3
H -1.2 0.3 1.5
H -0.7 -1.4 1.6
H 0.6 0.5 -1.8
H -1.1 0.1 -1.7
H 0.3 2.2 0.1
H -0.5 2.6 -1.4
H -1.4 1.9 -0.0
H 3.5 -0.1 0.3
H 2.4 1.2 -0.1
H 2.6 -0.2 -1.2
H 0.5 -1.7 -0.2

23
product, 2.1 kcal/mol relative to the reactant
C -2.5 -1.1 0.1
C -1.1 -0.8 0.6
N -0.2 -0.4 -0.4
C -0.5 0.7 -1.2
C -0.6 2.0 -0.4
C 2.2 -1.0 1.1
C 3.0 -0.2 0.0
O 2.0 -2.1 1.2
Br 1.9 0.3 2.6
H -3.0 -0.2 -0.3
H -3.2 -1.4 0.9
H -2.5 -1.9 -0.6
H -1.2 0.1 1.4
H -0.8 -1.6 1.2
H 0.3 0.8 -2.0
H -1.4 0.6 -1.8
H 0.3 2.2 0.2
H -0.7 2.9 -1.1
H -1.4 2.0 0.2
H 4.0 0.0 0.4
H 2.4 0.7 -0.2
H 3.1 -0.9 -0.8
H -0.0 -1.2 -1.0

Bond lengths, start to saddle to product (Å; atoms in order): N3–C6 1.40, 1.55, 2.87; O8–H23 0.96, 1.30, 3.04; N3–H23 2.31, 1.26, 1.01